Calculated barriers for different R in [R]C1=CCC1 with dimethylamine (addition) (gas phase, electronic energies; relative to separate molecules; lowest routes found; machine-learned potential, ±3 kJ/mol)

R = oxiranyl: C1=C(C2CO2)CC1.CNC → CN(C)C1(C2CO2)CCC1

| R | barrier (kJ/mol) | reaction energy (kJ/mol) |
|---|---|---|
| oxiranyl | 184 | -101 |
| trifluoromethoxy | 193 | -103 |
| ethyl | 194 | -94 |
| aminomethyl | 204 | -98 |
| trimethylsilyl | 222 | -74 |